Lowest calculated barriers found (gas phase, electronic energies; products apart; closed-shell steps only; machine-learned potential, ±3 kJ/mol)

C[C@]1(Cl)CCCO[C@H]1F
→ C=C1CCCOC1F.Cl: energy change +85 kJ/mol   barrier 249 kJ/mol
→ CC1=CCCOC1F.Cl: energy change +73 kJ/mol   barrier 252 kJ/mol
→ C[C@H]1[C@@H](Cl)CCO[C@H]1F: energy change +5 kJ/mol   barrier 299 kJ/mol
→ C=CC[C@](C)(Cl)[C@@H](O)F: energy change +44 kJ/mol   barrier 345 kJ/mol